Computed activation energies (gas phase, no zero-point energy)

CC#CPC
  CC1=P(C)=C1   activation energy 183 ± 1 kJ/mol
  CC1=CP1C   activation energy 232 ± 8 kJ/mol
  C=C=C=PC.[H][H]   activation energy 297 ± 1 kJ/mol  (loss of hydrogen)
  C=CC#[PH]C   activation energy 322 ± 2 kJ/mol  ([1,2] hydrogen shift)
  C#CC.C=P   activation energy 355 ± 8 kJ/mol
  C.C=C=C=P   activation energy 375 ± 1 kJ/mol  (loss of methane)

---

N#CON[C@H]1N[C@H]1N
  N#CO.N=CNC=N   activation energy 74 ± 3 kJ/mol
  N#CONC(N)C=N   activation energy 165 ± 2 kJ/mol
  N#CO/N=C/C(N)N   activation energy 203 ± 2 kJ/mol

---

C[C@H]1[C@H](N)[C@@]1(C)CCl
  C=C(C)C(C)C=N.Cl   activation energy 119 ± 2 kJ/mol  (loss of hydrogen chloride)
  C=CC(C)(CN)CCl   activation energy 275 ± 2 kJ/mol

---

PCc1ccco1
  C1=CC2(CP2)OC1   activation energy 223 ± 2 kJ/mol
  C1=COC2(C1)CP2   activation energy 278 ± 9 kJ/mol
  P/C=C1/C=CCO1   activation energy 372 ± 2 kJ/mol  ([1,5] hydrogen shift)

---

CCCC12N=C1N2
  [C-]#[N+]C(=N)CCC   activation energy 4 ± 2 kJ/mol
  CCCC#N.[C-]#[NH+]   activation energy 98 ± 2 kJ/mol

---

C=C=CC(F)(P)CC
  C=C=CC(=P)CC.F   activation energy 209 ± 2 kJ/mol  (loss of hydrogen fluoride)
  C=C=C/C(P)=C\C.F   activation energy 255 ± 2 kJ/mol  (loss of hydrogen fluoride)
  C#C/C=C(/P)CC.F   activation energy 261 ± 3 kJ/mol  (loss of hydrogen fluoride)
  C=C=CC(F)=P.CC   activation energy 336 ± 9 kJ/mol  (loss of ethane)
  C#CC(F)(CC)PC   activation energy 366 ± 2 kJ/mol